Calculated reactions (gas phase, no zero-point energy; relative to separate molecules)

# C#CBr.CNC
* Br.C#CN(C)C, barrier 19.7 ± 0.4 kcal/mol
* CNC/C=C\Br, barrier 54.2 ± 2.1 kcal/mol  (addition)


# C#CS(C)=O.CNC
* C[NH+](C)C=C=S(C)[O-], barrier 3.5 ± 0.6 kcal/mol  (addition)
* C=NC.C=[C-][S+](C)O, barrier 29.1 ± 0.6 kcal/mol
* CNCCC#S(C)=O, barrier 33.0 ± 0.7 kcal/mol  (addition)
* CNC/C=[C-]\[S+](C)O, barrier 49.4 ± 0.6 kcal/mol  (addition)